Computed reactant, transition state and product (electronic energies, gas phase; from a machine-learned potential, ±0.7 kcal/mol)

C/C=N/C(O)(Br)CC(C)=O → Br.C/C=N/C(=O)CC(C)=O (loss of hydrogen bromide)

Reactant (Å):
C -3.8 0.3 0.4
C -2.4 -0.1 0.7
N -1.4 0.5 0.2
C -0.1 0.0 0.6
O -0.0 -1.1 1.3
Br 0.7 1.6 1.6
C 0.8 -0.0 -0.7
C 2.2 -0.4 -0.4
C 3.3 0.2 -1.3
O 2.5 -1.3 0.4
H -3.8 1.1 -0.3
H -4.3 0.6 1.3
H -4.3 -0.6 0.0
H -2.2 -0.9 1.5
H 0.9 -1.4 1.3
H 0.4 -0.8 -1.3
H 0.7 0.9 -1.2
H 4.3 -0.3 -1.1
H 3.3 1.3 -1.0
H 3.0 0.1 -2.3

Transition state (Å), 26.1 kcal/mol above it:
C -3.9 0.0 0.3
C -2.5 -0.5 0.4
N -1.5 0.3 0.3
C -0.2 -0.1 0.5
O 0.1 -0.4 1.7
Br 1.8 2.1 1.4
C 0.8 -0.0 -0.7
C 2.2 -0.4 -0.3
C 3.3 0.2 -1.2
O 2.4 -1.3 0.5
H -3.9 1.1 -0.0
H -4.4 -0.0 1.3
H -4.4 -0.6 -0.4
H -2.4 -1.5 0.7
H 1.1 -0.4 1.8
H 0.4 -0.8 -1.4
H 0.7 0.9 -1.1
H 4.2 -0.2 -0.9
H 3.3 1.3 -1.0
H 3.0 0.0 -2.2

Product (Å), at 1.0 kcal/mol:
C -3.3 -1.5 0.2
C -2.0 -0.8 0.6
N -1.7 0.3 0.1
C -0.5 0.9 0.5
O -0.3 1.3 1.6
Br 2.8 2.1 2.1
C 0.5 1.0 -0.6
C 1.4 -0.3 -0.6
C 2.7 -0.1 -1.3
O 1.1 -1.3 0.0
H -3.9 -0.9 -0.5
H -3.9 -1.6 1.1
H -3.2 -2.5 -0.2
H -1.4 -1.4 1.2
H 1.4 1.8 2.0
H 0.1 1.0 -1.6
H 1.2 1.9 -0.4
H 3.2 -1.1 -1.4
H 3.4 0.5 -0.8
H 2.6 0.3 -2.3

Bond lengths, start to saddle to product (Å; atoms in order): C4–Br6 2.03, 3.05, 3.86; O5–H15 0.98, 0.99, 1.81; Br6–H15 3.02, 2.57, 1.44